Isomers, calculated energies in kcal/mol (electronic energies, gas phase; best shapes found; machine-learned potential, ±0.6 kcal/mol)

CC1=NCCC(C)=C1C < CC1=C(C)C(C)CC=N1 ≈ C=C1CCNC(C)=C1C < C[C@H]1[C@]2(C)CC=N[C@]12C
0, 3, 3, 12